Computed reactions and barriers (gas phase, no zero-point energy; relative to separate molecules; products apart, ions in contact)

reactant: CCC(N)(Br)[O:1][CH2:2][SH:3]
product: CCC(N)(Br)[OH:1].[CH2:2]=[S:3]
bonds: broken O1–C2, S3–H4; formed O1–H4
barrier: 44.6 ± 0.6 kcal/mol
reaction energy: 16.1 ± 0.6 kcal/mol

reactant: C[CH2:1][C:2](N)(OCS)[Br:3]
product: C[C@@H:1]([C@H:2](N)OCS)[Br:3]
bonds: broken C1–H4, C2–Br3; formed C1–Br3, C2–H4
barrier: 52.9 ± 0.6 kcal/mol
reaction energy: 2.3 ± 0.6 kcal/mol

reactant: CC[C:1](Br)([NH2:2])[O:3]CS
product: CC[C:1](Br)=[NH:2].SC[OH:3]
bonds: broken C1–O3, N2–H4; formed O3–H4
barrier: 56.3 ± 0.6 kcal/mol
reaction energy: 13.3 ± 0.6 kcal/mol

reactant: C=C[C:2]1=CC(=O)C=C[C:1]1([O-])[OH:3]
product: C=C[C:2]1([OH:3])C=C([O-])C=C[C:1]1=O
bonds: broken C1–O3; formed C2–O3
barrier: 14.6 ± 0.5 kcal/mol
reaction energy: 3.2 ± 0.4 kcal/mol

reactant: C=CC1=C[C:2](=O)C=C[C:1]1([O-])[OH:3]
product: C=CC1=C[C:2]([O-])([OH:3])C=C[C:1]1=O
bonds: broken C1–O3; formed C2–O3
barrier: 25.4 ± 0.4 kcal/mol
reaction energy: 1.5 ± 0.4 kcal/mol

reactant: O=C1C=C[C:1]([O-])([OH:3])C(C=[CH2:2])=C1
product: O=C1C=C[C:1](=O)C(C=[CH-:2])=C1.[OH2:3]
bonds: broken C1–O3, C2–H4; formed H4–O3
barrier: 35.0 ± 0.4 kcal/mol
reaction energy: 33.7 ± 0.5 kcal/mol

reactant: C=[CH:2]C1=CC(=O)C=C[C:1]1([O-])[OH:3]
product: [CH2-][CH:2](C1=CC(=O)C=C[C:1]1=O)[OH:3]
bonds: broken C1–O3; formed C2–O3
barrier: 36.6 ± 2.0 kcal/mol
reaction energy: 12.5 ± 2.1 kcal/mol

reactant: O=[C:2]=C/C(O)=N\[CH3:1]
product: O=[CH:2]/C=C(/O)N=[CH2:1]
bonds: broken C1–H3; formed C2–H3
barrier: 29.2 ± 0.5 kcal/mol
reaction energy: 8.5 ± 0.5 kcal/mol

reactant: C/[N:1]=C(\C=C=O)[OH:2]
product: C[NH:1]C(C=C=O)=[O:2]
bonds: broken O2–H3; formed N1–H3
barrier: 32.2 ± 0.5 kcal/mol
reaction energy: -12.7 ± 0.5 kcal/mol

reactant: C/N=[C:1](/[OH:2])[CH:3]=C=O
product: CN=[C:1]=[O:2].O=C=[CH2:3]
bonds: broken C1–C3, O2–H4; formed C3–H4
barrier: 58.7 ± 0.5 kcal/mol
reaction energy: 7.6 ± 0.5 kcal/mol

reactant: C/N=[C:1](/[OH:2])[CH:3]=C=[O:4]
product: C(#[CH:3])[OH:4].CN=[C:1]=[O:2]
bonds: broken C1–C3, O2–H5; formed O4–H5
barrier: 59.7 ± 0.5 kcal/mol
reaction energy: 41.2 ± 0.5 kcal/mol

reactant: O/C(C=[C:2]=[O:3])=N/[CH3:1]
product: OC1=N[CH2:1][C:2]([OH:3])=C1
bonds: broken C1–H4; formed C1–C2, O3–H4
barrier: 70.9 ± 0.5 kcal/mol
reaction energy: -13.2 ± 0.5 kcal/mol

reactant: C[C:2](C=C=N)=[CH2:1].O/[CH:4]=N\C=[CH2:3]
product: C[C@:2]1(C=C=N)[CH2:1][CH2:3]C=N[C@@H:4]1O
bonds: formed C1–C3, C2–C4
barrier: 31.6 ± 0.8 kcal/mol
reaction energy: -33.4 ± 0.8 kcal/mol

reactant: C=C(C)[CH:1]=[C:2]=N.O/[CH:4]=N\C=[CH2:3]
product: C=C(C)[C@H:1]1[C:2](=N)[C@@H:4](O)N=C[CH2:3]1
bonds: formed C1–C3, C2–C4
barrier: 36.4 ± 0.8 kcal/mol
reaction energy: -40.4 ± 0.8 kcal/mol